Calculated barriers (gas phase, electronic energies; closed-shell steps only; from a machine-learned potential, ±0.5 kcal/mol)

{
 "reactant": "CPOCC(C)O",
 "reactions_kcal_mol": [
  {
   "product": "CC1COP(C)O1.[H][H]",
   "barrier": 60.7,
   "type": "loss of hydrogen"
  },
  {
   "product": "C=P.CC(O)CO",
   "barrier": 63.8
  },
  {
   "product": "C.CC1COPO1",
   "barrier": 67.9,
   "type": "loss of methane"
  },
  {
   "product": "C=CCOPC.O",
   "barrier": 75.2,
   "type": "loss of water"
  },
  {
   "product": "C/C=C\\OPC.O",
   "barrier": 75.3,
   "type": "loss of water"
  },
  {
   "product": "CPOCC(C)=O.[H][H]",
   "barrier": 90.9,
   "type": "loss of hydrogen"
  },
  {
   "product": "C.CPOCC=O",
   "barrier": 91.5,
   "type": "loss of methane"
  }
 ]
}